Substituent effects on [R]C(=O)C1CO1, calculated (gas phase, no zero-point energy; closed-shell steps only; lowest routes found)

R = acetamido: CC(=O)NC(=O)C1CO1 → CC(=O)NC(=O)CC=O

barrier, eV
NC(=O)C1CO1 → NC(=O)CC=O: 2.53 ± 0.09
CC(C)C(=O)C1CO1 → CC(C)C(=O)CC=O: 2.41 ± 0.09
CC(=O)NC(=O)C1CO1 → CC(=O)NC(=O)CC=O: 2.65 ± 0.09
C=CC(=O)C1CO1 → C=CC(=O)CC=O: 2.55 ± 0.09
O=C(c1ccccc1)C1CO1 → O=CCC(=O)c1ccccc1: 2.47 ± 0.09
O=C(c1ccc(C(F)(F)F)cc1)C1CO1 → O=CCC(=O)c1ccc(C(F)(F)F)cc1: 2.75 ± 0.10